Computed barriers for different R in [R]CC(=O)OO ([1,3] hydrogen shift) (gas phase, electronic energies; closed-shell steps only; lowest routes found; ±0.5 kcal/mol)

R = methoxymethyl: COCCC(=O)OO → COC/C=C(\O)OO

R,barrier relative to R = H / kcal/mol,reaction energy / kcal/mol
methoxycarbonyl,-8.1,12.6
dihydroxyboryl,-6.4,18.3
methylsulfonyl,-6.0,16.4
trimethylsilyl,-5.6,27.9
carbamoyl,-5.1,13.8
trifluoromethyl,-3.2,24.6
dimethylphosphino,-0.4,25.2
H,0.0,29.1
methoxymethyl,1.4,24.8
allyl,2.8,26.6
tert-butyl,3.3,29.9
aminomethyl,3.6,22.2
(R = H: 77.2 kcal/mol)